Calculated reaction path (electronic energies, gas phase; ±0.7 kcal/mol)

CC/C=C(/CCO)C(O)F → CC/C=C(\C=O)CCO.F (loss of hydrogen fluoride)

23
reactant, positions in Å
C 1.04 0.47 -2.84
C 0.92 1.27 -1.55
C -0.07 0.65 -0.61
C 0.15 0.03 0.56
C -0.94 -0.59 1.40
C -2.32 -0.58 0.77
O -3.29 -1.16 1.63
C 1.52 -0.12 1.13
O 1.52 0.33 2.44
F 1.87 -1.47 1.12
H 1.71 0.97 -3.55
H 1.43 -0.53 -2.64
H 0.07 0.36 -3.32
H 1.91 1.38 -1.09
H 0.58 2.28 -1.78
H -1.09 0.69 -0.98
H -0.65 -1.62 1.62
H -0.98 -0.07 2.36
H -2.30 -1.10 -0.20
H -2.66 0.44 0.60
H -3.03 -2.07 1.80
H 2.29 0.37 0.54
H 2.42 0.31 2.77

23
transition state, 39.7 kcal/mol above the reactant
C 1.04 0.28 -2.81
C 0.92 1.21 -1.61
C -0.09 0.69 -0.64
C 0.08 0.26 0.62
C -1.00 -0.33 1.48
C -2.33 -0.55 0.77
O -3.30 -1.09 1.65
C 1.40 0.33 1.23
O 1.54 0.08 2.49
F 2.50 -1.29 1.05
H 1.73 0.69 -3.55
H 1.40 -0.70 -2.51
H 0.07 0.15 -3.30
H 1.90 1.34 -1.15
H 0.59 2.20 -1.95
H -1.09 0.61 -1.06
H -0.64 -1.28 1.87
H -1.17 0.30 2.35
H -2.19 -1.20 -0.10
H -2.75 0.39 0.42
H -2.98 -1.94 1.97
H 2.21 0.80 0.69
H 2.28 -0.68 2.23

23
product, -3.3 kcal/mol relative to the reactant
C 0.87 0.31 -2.92
C 0.83 1.16 -1.65
C -0.19 0.64 -0.69
C 0.00 0.09 0.53
C -1.11 -0.42 1.40
C -2.49 -0.37 0.79
O -3.48 -0.83 1.69
C 1.35 -0.04 1.09
O 1.56 -0.54 2.18
F 4.15 -0.53 2.39
H 1.57 0.73 -3.64
H 1.19 -0.71 -2.69
H -0.11 0.26 -3.39
H 1.82 1.23 -1.22
H 0.54 2.18 -1.92
H -1.20 0.69 -1.06
H -0.87 -1.45 1.69
H -1.12 0.14 2.34
H -2.52 -0.95 -0.14
H -2.77 0.65 0.55
H -3.29 -1.74 1.92
H 2.20 0.31 0.49
H 3.21 -0.58 2.45

Changing bonds at start, saddle and product (Å; atoms numbered as listed): C8–F10 1.40, 1.97, 3.12; O9–H23 0.96, 1.09, 1.68; F10–H23 2.49, 1.35, 0.94


C=C1CC(N)N1OCBr → C/C(CC=N)=N\OCBr

18
reactant, positions in Å
C -1.98 0.49 1.37
C -0.75 0.70 0.90
C 0.06 1.86 0.39
C 0.82 0.82 -0.46
N 0.37 0.78 -1.82
N 0.25 -0.22 0.50
O -0.26 -1.41 -0.08
C 0.61 -2.45 0.14
Br 2.19 -2.37 -1.05
H -2.62 1.33 1.60
H -2.35 -0.51 1.52
H 0.68 2.34 1.15
H -0.48 2.61 -0.18
H 1.90 0.82 -0.44
H 0.75 -0.03 -2.28
H -0.64 0.72 -1.87
H 0.11 -3.37 -0.12
H 1.02 -2.44 1.14

18
transition state, 27.7 kcal/mol above the reactant
C -1.80 0.40 -0.13
C -0.65 0.50 0.64
C 0.17 1.77 0.51
C 0.98 1.40 -0.70
N 0.33 1.06 -1.77
N 0.15 -0.42 1.15
O -0.49 -1.70 1.05
C 0.48 -2.64 1.03
Br 1.40 -2.71 -0.76
H -2.39 1.30 -0.25
H -2.32 -0.54 -0.20
H 0.82 1.93 1.36
H -0.46 2.64 0.33
H 2.06 1.34 -0.68
H 0.84 0.61 -2.52
H -0.70 0.77 -1.51
H 0.03 -3.62 1.14
H 1.29 -2.44 1.72

18
product, -18.2 kcal/mol relative to the reactant
C -1.60 0.14 -0.43
C -0.30 0.33 0.29
C 0.47 1.60 0.09
C 1.04 1.65 -1.30
N 0.59 2.47 -2.16
N 0.23 -0.53 1.07
O -0.59 -1.67 1.20
C 0.13 -2.68 1.79
Br 1.30 -3.60 0.50
H -2.43 0.27 0.27
H -1.67 -0.86 -0.84
H 1.27 1.64 0.82
H -0.19 2.46 0.22
H 1.84 0.94 -1.51
H 1.08 2.36 -3.05
H -1.70 0.88 -1.23
H -0.56 -3.42 2.14
H 0.80 -2.30 2.56

Bond lengths, start to saddle to product (Å; atoms in order): C4–N6 1.53, 2.72, 3.32; N5–H16 1.01, 1.10, 2.94; C1–H16 3.51, 1.80, 1.09